Easiest reactions found, calculated (gas phase, electronic energies; from a machine-learned potential, ±0.6 kcal/mol)

C[C@@H]1SC2=CS[C@@H]2S1
* CC1SC=C(C=S)S1, Ea = 13.6 kcal/mol; ΔE = -13.5 kcal/mol
* C=CSC1SCC1=S, Ea = 48.7 kcal/mol; ΔE = +10.0 kcal/mol

C/N=C(/O)N(C)N
* CNC(=O)N(C)N, Ea = 27.8 kcal/mol; ΔE = -22.8 kcal/mol